Computed reactant, transition state and product (gas phase, no zero-point energy; ±0.5 kcal/mol)

C[C@@]1(O)CC[C@H](Cl)C1 → CC1(O)CC=CC1.Cl (loss of hydrogen chloride)

19
reactant, positions in Å
C 1.395 -1.140 -0.102
C -0.095 -0.855 0.015
O -0.827 -2.071 0.045
C -0.409 0.061 1.204
C -0.060 1.468 0.709
C -0.196 1.400 -0.830
Cl -1.376 2.591 -1.465
C -0.614 -0.030 -1.160
H 1.593 -1.730 -0.995
H 1.972 -0.216 -0.160
H 1.746 -1.694 0.770
H -0.465 -2.624 0.742
H 0.133 -0.222 2.107
H -1.477 -0.022 1.407
H 0.962 1.739 0.971
H -0.714 2.229 1.126
H 0.738 1.664 -1.316
H -1.701 -0.107 -1.167
H -0.237 -0.370 -2.122

19
transition state, 56 kcal/mol above the reactant
C 1.366 -1.428 -0.046
C -0.051 -0.883 0.035
O -0.992 -1.938 0.061
C -0.193 0.096 1.225
C 0.110 1.457 0.619
C 0.083 1.344 -0.784
Cl -2.119 2.741 -0.915
C -0.375 -0.008 -1.186
H 1.483 -2.045 -0.936
H 2.095 -0.616 -0.083
H 1.589 -2.034 0.834
H -0.730 -2.568 0.737
H 0.484 -0.153 2.042
H -1.215 0.051 1.600
H 0.728 2.202 1.104
H -0.926 2.054 0.392
H 0.400 2.111 -1.471
H -1.456 0.028 -1.338
H 0.086 -0.344 -2.114

19
product, 13 kcal/mol relative to the reactant
C 1.343 -1.593 -0.001
C 0.019 -0.849 -0.003
O -1.066 -1.767 0.016
C -0.027 0.168 1.163
C 0.398 1.456 0.516
C 0.348 1.371 -0.818
Cl -2.994 2.465 0.043
C -0.119 0.017 -1.269
H 1.398 -2.264 -0.856
H 2.175 -0.889 -0.048
H 1.450 -2.179 0.913
H -0.939 -2.366 0.755
H 0.617 -0.127 1.993
H -1.049 0.242 1.545
H 0.681 2.339 1.071
H -1.740 2.206 -0.067
H 0.582 2.178 -1.499
H -1.167 0.042 -1.577
H 0.458 -0.385 -2.101

Changing bonds at start, saddle and product (Å; atoms numbered as listed): C5-H16 1.09, 1.22, 2.34; C6-Cl7 1.79, 2.61, 3.62; Cl7-H16 2.70, 1.90, 1.29


C[Si]1(C)CCC1=O → C[Si]1(C)CC1.[C-]#[O+] (loss of carbon monoxide)

17
reactant, positions in Å
C 0.118 -2.035 -0.655
Si -0.254 -0.298 -0.099
C -2.042 -0.123 0.397
C 0.991 0.553 1.050
C 1.185 1.736 0.055
C 0.428 1.169 -1.167
O 0.438 1.586 -2.298
H 1.156 -2.137 -0.973
H -0.523 -2.316 -1.491
H -0.059 -2.742 0.156
H -2.697 -0.370 -0.438
H -2.279 -0.798 1.221
H -2.269 0.893 0.716
H 0.640 0.856 2.033
H 1.909 -0.019 1.181
H 2.219 1.984 -0.182
H 0.685 2.647 0.389

17
transition state, 42 kcal/mol above the reactant
C 0.266 -1.916 -0.684
Si -0.146 -0.222 -0.040
C -1.935 0.088 0.345
C 0.958 0.368 1.303
C 1.046 1.465 0.208
C 0.052 0.879 -1.577
O 0.253 1.693 -2.391
H 1.302 -1.962 -1.021
H -0.377 -2.180 -1.525
H 0.142 -2.655 0.109
H -2.571 -0.140 -0.510
H -2.239 -0.538 1.185
H -2.098 1.128 0.628
H 0.535 0.712 2.241
H 1.901 -0.146 1.465
H 2.013 1.604 -0.263
H 0.546 2.406 0.421

17
product, 12 kcal/mol relative to the reactant
C 0.406 -1.778 -0.587
Si -0.083 -0.250 0.349
C -1.915 0.005 0.525
C 1.038 0.394 1.654
C 1.025 1.216 0.314
C -0.569 0.997 -2.894
O -0.070 1.900 -3.350
H 1.491 -1.846 -0.661
H -0.008 -1.766 -1.595
H 0.045 -2.676 -0.084
H -2.392 0.083 -0.452
H -2.376 -0.824 1.062
H -2.117 0.921 1.078
H 0.635 0.912 2.515
H 1.969 -0.111 1.876
H 1.950 1.192 -0.248
H 0.618 2.216 0.393

Changing bonds at start, saddle and product (Å; atoms numbered as listed): Si2-C6 1.94, 1.90, 3.51; C5-C6 1.55, 2.13, 3.59; Si2-C5 2.50, 2.08, 1.84